Easiest reactions found, calculated (gas phase, electronic energies; products apart; closed-shell steps only; from a machine-learned potential)

reactant: C=CC(=C)/C(N)=N\C
product: C=C/C(C)=C(\N)N=C
barrier: 157 ± 2 kJ/mol
reaction energy: 23 ± 2 kJ/mol

reactant: C=CC(=C)/C(N)=N\C
product: C=CC(=C)C(=N)NC
barrier: 195 ± 2 kJ/mol
reaction energy: -9 ± 2 kJ/mol

reactant: C=CC(=C)/C(N)=N\C
product: C=N[C@]1(N)C(=C)[C@@H]1C
barrier: 225 ± 2 kJ/mol
reaction energy: 129 ± 2 kJ/mol

---

reactant: COC#CN(N)CN
product: C=N.COC=C=NN
barrier: 148 ± 2 kJ/mol
reaction energy: 7 ± 3 kJ/mol

reactant: COC#CN(N)CN
product: CO/C=[C-]/[N+](=N)CN
barrier: 207 ± 2 kJ/mol
reaction energy: 27 ± 2 kJ/mol

reactant: COC#CN(N)CN
product: CO[C]/C(CN)=N\N
barrier: 224 ± 2 kJ/mol
reaction energy: 11 ± 2 kJ/mol

reactant: COC#CN(N)CN
product: COC#C/N=C/N.N
barrier: 231 ± 9 kJ/mol
reaction energy: -90 ± 2 kJ/mol

---

reactant: C=CCc1ccnc(C(=O)O)n1
product: CC1CC2=C1C=NC(C(=O)O)=N2
barrier: 347 ± 9 kJ/mol
reaction energy: 44 ± 4 kJ/mol

reactant: C=CCc1ccnc(C(=O)O)n1
product: C=C/C=C1\CC=NC(C(=O)O)=N1
barrier: 393 ± 4 kJ/mol
reaction energy: 96 ± 4 kJ/mol

reactant: C=CCc1ccnc(C(=O)O)n1
product: C=CCC1=NC(=C=O)N=CC1O
barrier: 458 ± 4 kJ/mol
reaction energy: 210 ± 4 kJ/mol

---

reactant: Nc1ccnc([N+](=O)[O-])n1
product: Nc1ccnc(ON=O)n1
barrier: 209 ± 3 kJ/mol
reaction energy: -34 ± 3 kJ/mol

reactant: Nc1ccnc([N+](=O)[O-])n1
product: N=c1ccnc([N+](=O)[O-])[nH]1
barrier: 215 ± 3 kJ/mol
reaction energy: 56 ± 3 kJ/mol

reactant: Nc1ccnc([N+](=O)[O-])n1
product: NC1(ON=O)C=CN=C=N1
barrier: 364 ± 3 kJ/mol
reaction energy: 257 ± 3 kJ/mol

reactant: Nc1ccnc([N+](=O)[O-])n1
product: NC1=CC(ON=O)N=C=N1
barrier: 375 ± 3 kJ/mol
reaction energy: 251 ± 3 kJ/mol

reactant: Nc1ccnc([N+](=O)[O-])n1
product: [NH2+]=c1ccnc(N=O)n1[O-]
barrier: 376 ± 3 kJ/mol
reaction energy: 157 ± 3 kJ/mol

---

reactant: NCC#COCOCONS
product: NCC(=C=O)COCONS
barrier: 182 ± 3 kJ/mol
reaction energy: -145 ± 3 kJ/mol

reactant: NCC#COCOCONS
product: N=S.NCC#COCOCO
barrier: 189 ± 3 kJ/mol
reaction energy: -6 ± 9 kJ/mol

reactant: NCC#COCOCONS
product: SNOCOCO/C=C1\CN1
barrier: 347 ± 3 kJ/mol
reaction energy: 13 ± 3 kJ/mol

---

reactant: C=C(/N=C(/N)C=N)SCC
product: CCSC1=NC(N)=CNC1
barrier: 118 ± 3 kJ/mol
reaction energy: -32 ± 3 kJ/mol

reactant: C=C(/N=C(/N)C=N)SCC
product: C=C.CC(=S)/N=C(/N)C=N
barrier: 182 ± 3 kJ/mol
reaction energy: 62 ± 3 kJ/mol

reactant: C=C(/N=C(/N)C=N)SCC
product: C=C(NC(=N)C=N)SCC
barrier: 213 ± 3 kJ/mol
reaction energy: 0 ± 3 kJ/mol